Computed barriers and reaction energies (gas phase, electronic energies; ±0.03 eV)

N[C@@H:1]1[C@@H:2]2CCO[C@@:3]1(F)[O:4]2 → N/[CH:1]=[CH:2]\CCO[C:3](F)=[O:4] (rearrangement): broken C1-C3, C2-O4; energy change -0.87 eV; barrier 1.82 eV

N[C@@H:1]1[C@@H:2]2CCO[C@@:3]1(F)[O:4]2 → N/[CH:1]=[C:3](/F)OCC[CH:2]=[O:4] (rearrangement): broken C1-C2, C3-O4; energy change 0.43 eV; barrier 2.53 eV

N[C@@H:1]1[C@@H]2CCO[C@@:2]1(F)[O:3]2 → N[C:1]1=[C:2](F)OCCC1[OH:3] (rearrangement): broken C1-H4, C2-O3; formed O3-H4; energy change -0.15 eV; barrier 2.77 eV

F[C@@:4]12O[C@@H](CC[O:3]1)[C@H:2]2[NH2:1] → F[C:4]OC(CC[OH:3])[CH:2]=[NH:1] (rearrangement): broken N1-H5, C2-C4, O3-C4; formed O3-H5; energy change 1.92 eV; barrier 2.97 eV

F[C@]12OCC[C@H:3](O1)[C@H:2]2[NH2:1] → FC1([CH:2]=[NH:1])OCC[CH2:3]O1 (rearrangement): broken N1-H4, C2-C3; formed C3-H4; energy change -0.24 eV; barrier 4.15 eV